[3,3] sigmatropic shift, calculated (gas phase, electronic energies; from a machine-learned potential)

barrier, reaction energy in kcal/mol
- CC1(C)C(=O)N1C(Cl)=C=S → CC(C)=C1N=C(Cl)C(=S)O1: 10.9 ± 0.7, -51.2 ± 0.7
- C=C(F)C1C=C(C)C1=C=C=S → C/C1=C/C=C(/F)CC(=S)C#C1: 42.4 ± 0.8, -11.8 ± 0.8
- CCC(=N)OC(=O)N=O → CCC(=O)NON=C=O: 50.4 ± 0.6, +14.2 ± 0.6
- C=C1CC1(C)SC=S → CC1=C(CSC=S)C1: 31.5 ± 0.6, +8.6 ± 0.6
- C=C1SC(C)(N)C1=C → C/C(N)=C1/CCC1=S: 40.5 ± 2.1, -5.3 ± 0.6
- C=CSCC(=C)Cl → C=C(Cl)CCC=S: 26.8 ± 0.5, -3.8 ± 0.5